Isomers by computed energy, kcal/mol (gas phase, no zero-point energy; best shapes found; ±0.7 kcal/mol)

isomer,energy
C=C1N=CCC1(O)CC#CC,0.0
C=C(/N=C\C)C(=O)CC#CC,8.8
C=C/N=C1/CC1(O)CC#CC,42.6

isomer,energy
C=C/C=C(\CC)CC#N,0.0
C/C=C(/CC#N)C1CC1,9.4
C[C@H]1[C@@H](C#N)[C@H]1C1CC1,15.2